Lowest calculated barriers found (electronic energies, gas phase; reactants and products apart; closed-shell steps only; ±0.7 kcal/mol)

Start: CN[C@@H](C=S)[C@H](C)CN

| product | barrier (kcal/mol) | reaction energy (kcal/mol) |
|---|---|---|
| C=N[C@@H](CS)[C@H](C)CN | 60.3 | -3.6 |
| C[NH2+][C@@H]([C-]=S)[C@H](C)CN | 61.5 | 59.4 |
| CN[C@H]1CSNC[C@H]1C | 64.3 | -9.8 |
| C/N=C\C=S.CCCN | 107.3 | 21.1 |
| C=N.CCC(C=S)NC | 108.1 | 22.5 |

Start: O[C@@H](P)[C@H]1O[C@H]2C[C@@H]1CO2

| product | barrier (kcal/mol) | reaction energy (kcal/mol) |
|---|---|---|
| O.P=C[C@H]1O[C@H]2C[C@@H]1CO2 | 52.0 | 11.5 |
| O=C[C@H]1O[C@H]2C[C@@H]1CO2.P | 78.1 | 15.8 |
| C1O[C@H]2C[C@@H]1CO2.O=CP | 98.5 | 19.5 |

Start: C=[O+][O-].C[Si](C)(C)C1=CC(=O)OC1=O

| product | barrier (kcal/mol) | reaction energy (kcal/mol) |
|---|---|---|
| C[Si](C)(C)C1=CC(=O)OC12OCOO2 | -5.9 | -43.5 |
| C[Si](C)(C)C1=CC2(OCOO2)OC1=O | -5.3 | -44.2 |
| C[Si](C)(C)[C@@]12COO[C@@H]1C(=O)OC2=O | -2.7 | -59.2 |
| C[Si](C)(C)/C1=C/C(=O)OCOOC1=O | 7.4 | -40.0 |